Computed reactions, easiest found (gas phase, no zero-point energy; from a machine-learned potential)

From O=[N+]([O-])Oc1cccc(CF)c1
1. O=NOC1C(=O)C=CC=C1CF; barrier 1.42 ± 0.09 eV   reaction energy -0.38 ± 0.04 eV  ([2,3] sigmatropic shift)
2. O=NOC1C=CC(CF)=CC1=O; barrier 1.43 ± 0.09 eV   reaction energy -0.36 ± 0.04 eV  (sigmatropic shift)